Calculated barriers (gas phase, electronic energies; relative to separate molecules; closed-shell steps only)

reaction, barrier (kJ/mol)
C=C1N(C)CCN(O)C1(C)Cl -> CC1=[N+](C)CCN([O-])C1(C)Cl | 156 ± 3
C=C1N(C)CCN(O)C1(C)Cl -> C/C(Cl)=C(\C)N(C)C/C=N/O | 277 ± 3
C=C1N(C)CCN(O)C1(C)Cl -> C=C(Cl)C(=C)N(C)CCNO | 309 ± 3
C=C1N(C)CCN(O)C1(C)Cl -> C=CN(C)C(=C)C(C)(Cl)NO | 328 ± 9
CC/C=C/N.O/C=C1\NC1O -> CCC[C@H](N)[C@@]1(C=O)N[C@@H]1O | 76 ± 3
C/C(CF)=C1\CCC1N -> CC/C(C=N)=C(\C)CF | 373 ± 3
CC(=O)NB(O)O -> C/C(O)=N\B(O)O | 227 ± 2
CC(=O)NB(O)O -> C=C(O)NB(O)O | 289 ± 2
CC(=O)NB(O)O -> C=C([O-])[NH2+]B(O)O | 346 ± 2
CC(=O)NB(O)O -> C.O=C=NB(O)O | 391 ± 2
NC(=O)C1(O)CCCS1 -> NC(=O)C(=O)CCCS | 184 ± 3
NC(=O)C1(O)CCCS1 -> N=C(O)C1(O)CCCS1 | 221 ± 3
NC(=O)C1(O)CCCS1 -> N.O=C1CCCS1.[C-]#[O+] | 228 ± 3
NC(=O)C1(O)CCCS1 -> N/C(O)=C(\O)CCC=S | 273 ± 3
NC(=O)C1(O)CCCS1 -> C=CCC(O)(S)C(N)=O | 334 ± 9
OC1(CF)C=NC1 -> C=N/C=C(/O)CF | 118 ± 2
OC1(CF)C=NC1 -> C=N/C=C(\O)CF | 189 ± 2
OC1(CF)C=NC1 -> F.O=C1CC=NC1 | 254 ± 2
OC1(CF)C=NC1 -> C=NCC(=O)CF | 257 ± 9
OC1(CF)C=NC1 -> [C-]#[N+]CC(O)CF | 295 ± 2
OC1(CF)C=NC1 -> FC[C@]12CN[C@H]1O2 | 309 ± 2
OC1(CF)C=NC1 -> C=C(O)C/N=C\F | 331 ± 2
OC1(CF)C=NC1 -> C/N=C\C(=O)CF | 332 ± 2
CSSC1CS1 -> C=CSS(C)=S | 165 ± 2
CSSC1CS1 -> CSSCC=S | 221 ± 2
CSSC1CS1 -> C=[S+][CH-]SSC | 225 ± 2
CSSC1CS1 -> C=S.SC1CS1 | 306 ± 2
CC(C)C1=CC1Cl -> CC(C)=C1C=C1.Cl | 149 ± 2
C=CC(N)(C#N)B(C)PC -> C=CC(=N)B(C)PC.[C-]#[NH+] | 215 ± 3
C=CC(N)(C#N)B(C)PC -> C=C/C(N)=C1/[N+]#P(C)[BH-]1C | 216 ± 9
C=CC(N)(C#N)B(C)PC -> C=CC(=N)C#N.CBPC | 223 ± 3
C=CC(N)(C#N)B(C)PC -> C=[B-](PC)C(C)C(=[NH2+])C#N | 241 ± 3
C=CC(N)(C#N)B(C)PC -> C=CC1(B(C)PC)NC1=N | 432 ± 3
O=C=C1[C@H]2CN[C@@H]1O2 -> O=C=C=CNCC=O | 66 ± 2
O=C=C1[C@H]2CN[C@@H]1O2 -> O=C=C=CCNC=O | 85 ± 2
C/N=C1/CCCN=C1Cl -> C=NC1=C=NCCC1.Cl | 298 ± 3
CCC/C(=C\NC)C(Cl)OC -> CCC/C(=C/OC)C(Cl)NC | 59 ± 3
CCC/C(=C\NC)C(Cl)OC -> C=O.CCC/C(=C\Cl)CNC | 217 ± 3
CCC/C(=C\NC)C(Cl)OC -> C=C.C=C(CNC)C(Cl)OC | 271 ± 3